Calculated reactions, lowest barriers found (electronic energies, gas phase; products apart; closed-shell steps only; machine-learned potential, ±0.6 kcal/mol)

NNC([SiH3])(CBr)CCF
* N=C(CBr)CCF.N[SiH3], reaction energy -26.4 kcal/mol, activation energy 41.7 kcal/mol
* C=CC([SiH3])(CBr)NN.F, reaction energy +16.0 kcal/mol, activation energy 60.6 kcal/mol
* CBr.N/N=C(\[SiH3])CCF, reaction energy +11.8 kcal/mol, activation energy 100.7 kcal/mol
* FCCC([SiH3])CBr.N=N, reaction energy +16.9 kcal/mol, activation energy 109.9 kcal/mol